Calculated start, saddle point and product (electronic energies, gas phase; ±0.6 kcal/mol)

C=CN=C=NCNC → C=CNC#N.C=NC

Start (Å)
C 0.417 -0.825 -3.368
C -0.241 -0.459 -2.268
N 0.064 0.734 -1.596
C -0.464 1.067 -0.535
N -0.987 1.532 0.456
C -0.527 1.374 1.852
N 0.574 0.496 2.094
C 0.326 -0.903 1.785
H 0.163 -1.747 -3.867
H 1.204 -0.208 -3.773
H -1.037 -1.071 -1.859
H -1.389 1.022 2.416
H -0.275 2.373 2.200
H 1.409 0.830 1.633
H -0.523 -1.247 2.376
H 0.110 -1.103 0.730
H 1.195 -1.489 2.069

Saddle point (Å), 23.6 kcal/mol above the start
C 0.856 -0.600 -2.610
C -0.218 -0.027 -2.050
N -0.129 0.961 -1.073
C -1.211 1.350 -0.464
N -2.027 1.721 0.304
C -0.172 1.092 2.017
N 0.491 0.238 1.324
C 0.317 -1.197 1.473
H 0.733 -1.359 -3.365
H 1.856 -0.290 -2.344
H -1.215 -0.330 -2.359
H -0.783 0.763 2.844
H -0.054 2.141 1.808
H 0.744 0.568 0.341
H -0.286 -1.406 2.352
H -0.178 -1.576 0.581
H 1.290 -1.670 1.567

Product (Å), 2.8 kcal/mol from the start
C 0.723 -0.532 -2.526
C -0.279 0.334 -2.373
N -0.698 0.822 -1.134
C -1.728 1.653 -1.018
N -2.623 2.386 -0.897
C 0.105 0.774 2.399
N 0.251 -0.072 1.466
C 0.678 -1.412 1.824
H 0.992 -0.865 -3.514
H 1.281 -0.912 -1.683
H -0.837 0.722 -3.213
H 0.296 0.532 3.446
H -0.223 1.778 2.155
H -0.283 0.462 -0.268
H 0.834 -1.534 2.899
H -0.076 -2.119 1.485
H 1.602 -1.639 1.296

Changing bonds at start, saddle and product (Å; atoms numbered as listed): N5-C6 1.48, 2.60, 4.57; N7-H14 1.01, 1.07, 1.89; N3-H14 3.50, 1.71, 1.03


C=C=C=CC(=C)SC → C=C=C1C=C(SC)C1 (ring closure (ring of 4))

Start (Å)
C 2.975 2.335 0.174
C 1.798 1.776 -0.046
C 0.673 1.240 -0.259
C -0.494 0.648 -0.470
C -1.145 -0.230 0.512
C -0.964 -0.114 1.836
S -2.296 -1.415 -0.114
C -1.262 -2.262 -1.327
H 3.514 2.149 1.092
H 3.426 2.988 -0.560
H -1.009 0.805 -1.411
H -0.357 0.688 2.235
H -1.433 -0.802 2.522
H -1.888 -3.024 -1.784
H -0.415 -2.737 -0.839
H -0.916 -1.578 -2.098

Saddle point (Å), 32.1 kcal/mol above the start
C 3.072 1.778 0.925
C 1.870 1.438 0.491
C 0.695 1.072 0.156
C -0.269 0.533 -0.695
C -1.126 -0.116 0.176
C -0.866 0.417 1.474
S -2.213 -1.439 -0.091
C -1.558 -2.126 -1.624
H 3.646 1.116 1.559
H 3.520 2.723 0.646
H -0.321 0.650 -1.768
H -1.033 1.472 1.632
H -0.894 -0.213 2.357
H -2.091 -3.056 -1.803
H -0.495 -2.329 -1.516
H -1.730 -1.452 -2.458

Product (Å), -3.7 kcal/mol from the start
C 2.895 2.148 1.003
C 1.825 1.431 0.771
C 0.756 0.716 0.546
C 0.205 -0.069 -0.566
C -0.891 -0.428 0.151
C -0.470 0.339 1.397
S -2.294 -1.383 -0.121
C -1.969 -1.877 -1.820
H 3.794 1.699 1.409
H 2.918 3.210 0.792
H 0.553 -0.274 -1.566
H -1.112 1.177 1.667
H -0.250 -0.270 2.271
H -2.788 -2.521 -2.128
H -1.032 -2.428 -1.877
H -1.930 -1.002 -2.464

Bond lengths, start to saddle to product (Å; atoms in order): C3-C6 2.98, 2.15, 1.54


C[C@](O)([SiH3])[C@@](C)(N)CO → C[C@@H](O)[C@@](C)(N)CO[SiH3]

Start (Å)
C 1.428 -1.274 0.541
C 0.708 0.059 0.352
O 1.597 0.970 -0.335
Si 0.256 0.698 2.099
C -0.570 -0.067 -0.514
C -0.456 -1.124 -1.612
N -1.652 -0.365 0.438
C -0.874 1.254 -1.233
O -0.819 2.411 -0.434
H 2.254 -1.163 1.247
H 1.834 -1.631 -0.404
H 0.758 -2.034 0.947
H 2.402 1.037 0.185
H -0.147 -0.422 2.972
H -0.680 1.823 2.196
H 1.580 1.164 2.604
H -1.334 -1.078 -2.259
H 0.430 -0.962 -2.224
H -0.405 -2.127 -1.191
H -2.545 -0.047 0.083
H -1.730 -1.361 0.596
H -1.893 1.194 -1.623
H -0.198 1.340 -2.086
H 0.116 2.572 -0.274

Saddle point (Å), 48.9 kcal/mol above the start
C 1.511 -1.275 0.618
C 0.988 0.020 0.032
O 1.894 0.450 -1.015
Si -0.512 0.994 1.852
C -0.375 -0.088 -0.649
C -0.540 -1.048 -1.801
N -1.257 -0.347 0.512
C -0.749 1.362 -0.987
O -0.364 2.098 0.175
H 2.463 -1.089 1.117
H 1.688 -2.024 -0.161
H 0.854 -1.699 1.379
H 2.657 0.843 -0.589
H -0.238 -0.155 2.763
H -1.867 1.472 2.220
H 0.437 2.007 2.381
H -1.533 -0.971 -2.250
H 0.203 -0.819 -2.563
H -0.388 -2.077 -1.479
H -2.239 -0.231 0.283
H -1.121 -1.275 0.892
H -1.821 1.478 -1.153
H -0.194 1.722 -1.851
H 0.567 1.518 0.342

Product (Å), -29.2 kcal/mol from the start
C 1.618 -1.721 0.163
C 1.196 -0.290 -0.117
O 1.927 0.234 -1.225
Si -0.936 1.978 2.054
C -0.288 -0.119 -0.469
C -0.640 -0.789 -1.793
N -1.078 -0.614 0.660
C -0.605 1.371 -0.581
O -0.248 2.104 0.571
H 2.692 -1.751 0.353
H 1.413 -2.369 -0.687
H 1.128 -2.122 1.050
H 2.831 0.376 -0.942
H -0.261 1.024 2.950
H -2.376 1.662 1.952
H -0.785 3.323 2.645
H -1.681 -0.577 -2.047
H -0.005 -0.429 -2.600
H -0.531 -1.871 -1.723
H -2.065 -0.560 0.432
H -0.881 -1.589 0.844
H -1.679 1.478 -0.774
H -0.060 1.797 -1.420
H 1.380 0.319 0.770

Changing bonds at start, saddle and product (Å; atoms numbered as listed): C2-Si4 1.91, 2.55, 3.79; O9-H24 0.96, 1.11, 2.42; C2-H24 2.66, 1.59, 1.09; Si4-O9 3.24, 2.01, 1.64